Computed barriers for different R in [R]c1ccc[nH]1 with hydroxyborane (addition) (gas phase, electronic energies; relative to separate molecules; lowest routes found; ±0.6 kcal/mol)

R = 2-furyl: BO.c1c[nH]c(-c2ccco2)c1 → OBC1(c2ccco2)C=CCN1

barrier, reaction energy (kcal/mol)
fluoro: 34.7, -15.5
amino: 37.0, -6.5
chloromethyl: 37.2, -3.0
cyclopropyl: 37.5, -1.1
trimethylsilyl: 38.1, -4.1
silyl: 38.3, -3.6
methoxy: 40.6, -9.0
4-fluorophenyl: 41.1, -3.2
2-furyl: 41.1, -1.8